Computed reactions and barriers (gas phase, electronic energies; products apart; from a machine-learned potential, ±0.5 kcal/mol)

CC#C[CH:1]1[NH:2][CH2:3][O:4]1 → CC#C[CH:1]=[NH:2].[CH2:3]=[O:4] (retro-[2+2] cycloaddition): broken C1–O4, N2–C3; barrier 36.0 kcal/mol, reaction energy -0.3 kcal/mol

CC#C[CH:1]1[NH:2][CH2:3][O:4]1 → CC#C[CH:1]=[O:4].[NH:2]=[CH2:3] (retro-[2+2] cycloaddition): broken C1–N2, C3–O4; barrier 41.0 kcal/mol, reaction energy -0.3 kcal/mol

C[C:1]#C[CH:2]1N[CH2:3][O:4]1 → C[CH:1]=C=[CH:2]N[CH:3]=[O:4] (rearrangement): broken C2–O4, C3–H5; formed C1–H5; barrier 57.1 kcal/mol, reaction energy -38.8 kcal/mol

C[C:1]#CC1OC[NH:2]1 → C[C:1]1=[C-]C2OC[NH+:2]21 (ring closure (ring of 4)): formed C1–N2; barrier 58.0 kcal/mol, reaction energy 55.1 kcal/mol